Calculated start, saddle point and product (gas phase, electronic energies; machine-learned potential, ±2 kJ/mol)

CC#C/C(=C\O)CN → CC=C=C(C=O)CN ([1,5] hydrogen shift)

17
reactant, positions in Å
C -1.327 -3.134 -0.604
C -0.687 -1.849 -0.339
C -0.185 -0.765 -0.140
C 0.423 0.499 0.120
C -0.036 1.687 -0.687
N 0.487 2.936 -0.146
C 1.378 0.583 1.061
O 1.817 -0.461 1.801
H -0.851 -3.642 -1.442
H -2.379 -2.990 -0.844
H -1.265 -3.782 0.267
H 0.329 1.584 -1.711
H -1.130 1.656 -0.743
H 0.022 3.158 0.724
H 0.294 3.696 -0.784
H 1.877 1.511 1.288
H 1.327 -1.244 1.521

17
transition state, 166 kJ/mol above the reactant
C -0.893 -3.157 0.049
C -0.217 -1.873 -0.256
C -0.444 -0.637 -0.477
C 0.042 0.589 -0.099
C -0.091 1.884 -0.856
N 0.275 3.006 0.004
C 1.113 0.379 0.809
O 1.488 -0.748 1.238
H -0.546 -3.947 -0.615
H -1.972 -3.066 -0.044
H -0.653 -3.455 1.069
H 0.583 1.894 -1.716
H -1.108 1.949 -1.252
H -0.416 3.122 0.735
H 0.291 3.864 -0.528
H 1.746 1.247 0.996
H 0.897 -1.607 0.286

17
product, -7 kJ/mol relative to the reactant
C -1.224 -2.658 0.250
C 0.000 -2.042 -0.364
C 0.341 -0.791 -0.222
C 0.716 0.455 -0.033
C 0.312 1.590 -0.935
N -0.485 2.544 -0.166
C 1.581 0.802 1.129
O 1.912 0.033 2.001
H -1.866 -3.087 -0.519
H -1.792 -1.920 0.809
H -0.937 -3.461 0.928
H 1.210 2.111 -1.275
H -0.188 1.187 -1.820
H -1.375 2.133 0.081
H -0.676 3.375 -0.710
H 1.919 1.852 1.138
H 0.651 -2.680 -0.951

Changing bonds at start, saddle and product (Å; atoms numbered as listed): O8-H17 0.97, 1.41, 4.20; C2-H17 2.81, 1.27, 1.08


C/C=C1\NSCC1SN → CCC1=CCSN1.N=S

19
reactant, positions in Å
C -1.588 -1.766 1.444
C -1.034 -1.102 0.224
C -0.636 0.172 0.186
N -0.653 1.005 1.345
S -0.204 2.614 0.932
C 0.739 2.068 -0.510
C -0.107 0.909 -1.034
S 0.764 -0.129 -2.224
N 2.033 -0.699 -1.240
H -2.390 -2.454 1.180
H -0.827 -2.349 1.968
H -1.984 -1.028 2.141
H -0.930 -1.683 -0.684
H -0.043 0.641 2.064
H 1.727 1.716 -0.221
H 0.817 2.878 -1.231
H -0.943 1.310 -1.613
H 2.927 -0.493 -1.659
H 1.951 -1.692 -1.075

19
transition state, 193 kJ/mol above the reactant
C -1.046 -1.810 1.367
C -0.633 -1.096 0.099
C -0.488 0.325 0.137
N -0.284 1.011 1.265
S 0.019 2.692 1.061
C 0.680 2.320 -0.587
C -0.071 1.067 -1.058
S 1.062 0.041 -2.197
N 1.817 -1.052 -1.202
H -1.085 -2.883 1.201
H -0.325 -1.640 2.169
H -2.029 -1.488 1.715
H -1.172 -1.397 -0.801
H -0.316 0.596 2.182
H 1.742 2.093 -0.513
H 0.527 3.179 -1.234
H -0.902 1.259 -1.734
H 1.633 -1.959 -1.638
H 0.486 -1.338 -0.240

19
product, 147 kJ/mol relative to the reactant
C -1.727 -1.601 0.970
C -0.773 -1.258 -0.173
C -0.210 0.122 -0.065
N 0.530 0.420 1.087
S 1.101 2.067 1.001
C 0.249 2.437 -0.567
C -0.291 1.099 -0.982
S 2.288 -0.233 -1.675
N 3.074 -0.508 -0.341
H -2.148 -2.594 0.830
H -1.216 -1.599 1.932
H -2.548 -0.886 1.017
H -1.288 -1.343 -1.128
H 0.001 0.264 1.936
H 0.992 2.824 -1.263
H -0.545 3.176 -0.448
H -0.791 0.961 -1.929
H 2.864 -1.460 -0.023
H 0.056 -1.970 -0.187

Changing bonds at start, saddle and product (Å; atoms numbered as listed): C7-S8 1.80, 1.91, 2.99; N9-H19 1.01, 1.67, 3.36; C2-H19 3.31, 1.19, 1.09


O=C1C2CSNN12 → C=CC(=O)/N=[NH+]\[S-]

11
reactant, positions in Å
O -2.445 0.872 -0.190
C -1.331 0.739 0.202
C -0.297 -0.030 0.895
C 0.327 -1.169 0.122
S 0.478 -0.526 -1.571
N 0.660 1.124 -1.070
N -0.063 1.312 0.140
H -0.122 0.024 1.962
H 1.290 -1.434 0.553
H -0.315 -2.046 0.077
H 1.630 1.296 -0.826

11
transition state, 66 kJ/mol above the reactant
O -2.366 0.960 0.207
C -1.199 0.705 0.250
C -0.382 -0.268 0.982
C 0.242 -1.322 0.288
S 0.661 -0.422 -1.651
N 0.717 1.107 -1.054
N -0.146 1.567 -0.186
H -0.025 0.056 1.949
H 1.100 -1.788 0.760
H -0.400 -2.013 -0.240
H 1.609 1.580 -1.011

11
product, -39 kJ/mol relative to the reactant
O -1.893 0.218 -0.399
C -0.751 0.390 -0.071
C 0.070 -0.531 0.744
C -0.483 -1.619 1.281
S 1.298 0.353 -2.178
N 0.782 1.604 -1.239
N -0.121 1.662 -0.344
H 1.111 -0.278 0.891
H 0.092 -2.302 1.889
H -1.528 -1.834 1.106
H 1.235 2.502 -1.389

Bond lengths, start to saddle to product (Å; atoms in order): C3-N7 1.56, 2.19, 2.46; C4-S5 1.82, 2.18, 4.36